Easiest reactions found, calculated (electronic energies, gas phase; relative to separate molecules; products apart, ions in contact; closed-shell steps only)

BrCC1C=CN1.C/C=C(/O)S
  C[C@@H](C(O)=S)[C@H]1C[C@@H](CBr)N1   energy change -44.9 ± 0.8 kcal/mol, barrier 7.2 ± 0.8 kcal/mol  (addition)
  C[C@@H](C(=O)S)[C@@H]1CN[C@@H]1CBr   energy change -45.5 ± 0.8 kcal/mol, barrier 25.2 ± 0.8 kcal/mol  (addition)
  CC[C@@](O)(S)N1C=C[C@@H]1CBr   energy change -23.6 ± 0.8 kcal/mol, barrier 52.3 ± 0.8 kcal/mol  (addition)
  C/C=C(\S)O[C@@H]1CN[C@@H]1CBr   energy change -20.4 ± 0.8 kcal/mol, barrier 52.5 ± 0.8 kcal/mol  (addition)

CC(C#N)C1CCC1
  C=C.C=CC(C)C#N   energy change 24.3 ± 0.6 kcal/mol, barrier 69.1 ± 2.1 kcal/mol  (retro-[2+2] cycloaddition)
  C=C(CC)C(C)C#N   energy change -3.6 ± 0.6 kcal/mol, barrier 80.6 ± 2.1 kcal/mol
  CC1(C2CCC2)C=N1   energy change 42.6 ± 0.6 kcal/mol, barrier 86.9 ± 2.1 kcal/mol
  CCC/C=C(/C)C#N   energy change -7.2 ± 0.6 kcal/mol, barrier 90.9 ± 0.6 kcal/mol
  C[C@@H]1[C]N[C@@H]2CC[C@H]12   energy change 38.8 ± 0.6 kcal/mol, barrier 91.5 ± 0.6 kcal/mol
  C#N.CC=C1CCC1   energy change 31.5 ± 0.6 kcal/mol, barrier 94.9 ± 0.6 kcal/mol  (loss of hydrogen cyanide)
  C[C@@H]1[C]N[C@H]2C[C@@H]1C2   energy change 43.5 ± 0.6 kcal/mol, barrier 99.8 ± 0.6 kcal/mol

N#CC(CB(O)O)C(N)=O
  N#C[C@@H]1CB(O)O[C@]1(N)O   energy change 16.0 ± 0.7 kcal/mol, barrier 46.8 ± 0.7 kcal/mol
  N.N#CC1CB(O)OC1=O   energy change 20.7 ± 0.7 kcal/mol, barrier 50.3 ± 0.7 kcal/mol  (loss of ammonia)
  N#CC(CB(O)O)C(=N)O   energy change 16.9 ± 0.7 kcal/mol, barrier 53.6 ± 0.7 kcal/mol  ([1,3] hydrogen shift)
  N=C=CCB(O)O.N=C=O   energy change 47.6 ± 0.7 kcal/mol, barrier 68.8 ± 0.7 kcal/mol  (loss of isocyanic acid)
  N#C/C(CB(O)O)=C(\N)O   energy change 16.2 ± 0.7 kcal/mol, barrier 69.6 ± 0.7 kcal/mol  ([1,3] hydrogen shift)
  N=C=C(CB(O)O)C(N)=O   energy change 21.2 ± 0.7 kcal/mol, barrier 90.5 ± 0.7 kcal/mol
  N#CCCB(O)O.N=C=O   energy change 18.5 ± 0.7 kcal/mol, barrier 93.9 ± 0.7 kcal/mol  (loss of isocyanic acid)

C=C=C(C)C1C=C(C)CC1
  CC#CCC1(C)C=CCC1   energy change 0.0 ± 0.4 kcal/mol, barrier 39.3 ± 0.4 kcal/mol  ([3,3] sigmatropic shift)
  C=C[C@]1(C)[C@@H]2C(C)=CC[C@@H]21   energy change -6.0 ± 0.4 kcal/mol, barrier 43.1 ± 0.4 kcal/mol
  C#C[C@@]1(C)[C@H]2[C@H](C)CC[C@H]21   energy change 10.4 ± 0.4 kcal/mol, barrier 50.4 ± 0.4 kcal/mol
  C=C1C(=C)[C@@]2(C)CC[C@@H]1C2   energy change -24.1 ± 0.5 kcal/mol, barrier 67.6 ± 2.0 kcal/mol

C[C@@H](Cl)N1C(=O)C[C@@H]1C
  C/C=N/C(C)Cl.C=C=O   energy change 34.7 ± 0.6 kcal/mol, barrier 69.7 ± 0.6 kcal/mol  (retro-[2+2] cycloaddition)
  C=CC.CC(Cl)N=C=O   energy change 19.3 ± 0.6 kcal/mol, barrier 79.8 ± 2.1 kcal/mol  (retro-[2+2] cycloaddition)
  C[C@@H](Cl)N[C@@H](C)C=C=O   energy change 18.1 ± 0.6 kcal/mol, barrier 83.2 ± 0.6 kcal/mol
  C[C@@H](Cl)N1C(O)=C[C@@H]1C   energy change 31.9 ± 0.6 kcal/mol, barrier 90.3 ± 0.6 kcal/mol  ([1,3] hydrogen shift)

O=S(=O)([O-])OCB(O)O
  O=S(=O)([O-])OB(O)CO   energy change 1.9 ± 0.6 kcal/mol, barrier 62.8 ± 0.6 kcal/mol
  O=CB(O)O.O=S([O-])O   energy change 35.1 ± 0.6 kcal/mol, barrier 83.4 ± 0.7 kcal/mol